Calculated barriers (gas phase, electronic energies; relative to separate molecules; closed-shell steps only; machine-learned potential)

C=C(C)C(F)(Br)CCC

| product | barrier (kcal/mol) | kind |
|---|---|---|
| CCC/C(F)=C(/C)CBr | 41 ± 2 | [1,3] shift of a group |
| Br.C=C(C)/C(F)=C/CC | 43 ± 1 | loss of hydrogen bromide |
| C=C(C)/C(Br)=C/CC.F | 62 ± 1 | loss of hydrogen fluoride |
| C=C(C)/C(Br)=C\CC.F | 66 ± 1 | loss of hydrogen fluoride |
| C=C(C)C(F)(CC)CBr | 70 ± 1 |  |
| C[C@H]1CCCC[C@@]1(F)Br | 99 ± 1 |  |

---

NC1=[S+][BH2-]1.O/C=C/CBr

| product | barrier (kcal/mol) | kind |
|---|---|---|
| NC1(C(C=O)CBr)[BH2-][SH+]1 | 20 ± 1 | addition |
| [NH2+]=C=[BH-]SC(CO)CBr | 35 ± 1 |  |
| NC1=[BH-][S+]1C(O)CCBr | 35 ± 1 | addition |
| [NH2+]=C([BH2-]S)C(O)/C=C/Br | 40 ± 1 |  |

---

C#C[C@]12CSSC[C@@H]1S2

| product | barrier (kcal/mol) | kind |
|---|---|---|
| C#CC1(C=S)CSSC1 | 40 ± 2 |  |

---

CCCOC=N.CCPC(O)S

| product | barrier (kcal/mol) | kind |
|---|---|---|
| CCCO.CCPC(S)OC=N | 57 ± 1 |  |